Computed reactions and their energies (gas phase, no zero-point energy; machine-learned potential, ±0.6 kcal/mol)

**CC(=S)/C(S)=C(/C)O**

| product | reaction energy (kcal/mol) |
|---|---|
| CC(=O)/C(S)=C(/C)S | +2 |
| CC(=S)[C@H]1S[C@@]1(C)O | +9 |

**CC1C=C(NO)C1(C)C**

| product | reaction energy (kcal/mol) |
|---|---|
| C/C=C/C(NO)=C(C)C | -6 |
| CC1C/C(=[NH+]\[O-])C1(C)C | -3 |
| C/C=C\C(NO)=C(C)C | -6 |
| CC1C/C(=N/O)C1(C)C | -16 |